Ring closure (ring of 4), calculated (electronic energies, gas phase; closed-shell steps only; ±2 kJ/mol)

barrier, reaction energy in kJ/mol
C=CN=C=CCCl>>ClC/C=C1/CC=N1  157  -8
C=C(BC)C(=C)CO>>CBC1=C(CO)CC1  163  23
FC1=CCN=C=C1>>FC1=CC2=NCC12  181  105
C=C(C1=COC(Cl)C1)C(C)C>>CC(C)C1=C2C[C@H](Cl)O[C@@H]2C1  191  88
S=C1CCNC=N1>>C1CC2=NC(N1)S2  289  279
COC(=N)C1=CCCO1>>COC1=C2OCCC2N1  321  193